Computed reactions and their energies (gas phase, electronic energies; products apart; closed-shell steps only; from a machine-learned potential, ±4 kJ/mol)

From CON1CC1c1cccs1

| product | reaction energy (kJ/mol) | kind |
|---|---|---|
| CO/N=C/C=C1\CC=CS1 | -33 |  |
| CO.c1csc(C2=NC2)c1 | -48 | loss of methanol |

* * *

From CC(=O)NC1CN1OC(F)(F)F

| product | reaction energy (kJ/mol) | kind |
|---|---|---|
| C=NC(NC(C)=O)OC(F)(F)F | -185 |  |
| C=N/C=N/C(C)=O.OC(F)(F)F | -107 |  |
| CC(=O)N(CC=N)OC(F)(F)F | -39 |  |
| CC(=O)/N=C\CNOC(F)(F)F | -14 |  |
| C.O=C=NC1CN1OC(F)(F)F | 73 | loss of methane |